Reactions found by calculation (gas phase, no zero-point energy; closed-shell steps only)

CC(=[CH2:1])[C:2]1(CO)C(=N)N[CH2:3]1 → CC1=[C:2](CO)C(=N)N[CH2:3][CH2:1]1 ([1,3] shift of a group): broken C2-C3; formed C1-C3; energy change -26 ± 1 kcal/mol; barrier 62 ± 2 kcal/mol